Calculated reactions (gas phase, no zero-point energy; products apart)

CC/C(=[CH:1]\C)[N:2](N)[CH2:3][OH:4] → CCC([CH2:1]C)=[N:2]N.[CH2:3]=[O:4] (loss of formaldehyde): broken N2–C3, O4–H5; formed C1–H5; Ea = 34.5 ± 0.6 kcal/mol   ΔE = +9.4 ± 0.6 kcal/mol

CC/C(=[CH:1]\C)[N:2](N)CO → CC/C(=[C-:1]\C)[NH+:2](N)CO ([1,3] hydrogen shift): broken C1–H3; formed N2–H3; Ea = 69.8 ± 0.6 kcal/mol   ΔE = +67.8 ± 0.6 kcal/mol

CC/[C:2](N(N)C[OH:3])=[CH:1]\C → CC[C@H:2]1N(N)C[O:3][C@@H:1]1C (rearrangement): broken O3–H4; formed C1–O3, C2–H4; Ea = 75.9 ± 0.6 kcal/mol   ΔE = -7.3 ± 0.6 kcal/mol

C/C=C(\CC)[N:1](N)[CH2:2][OH:3] → C/C=C(\CC)[NH:1]N.[CH2:2]=[O:3] (loss of formaldehyde): broken N1–C2, O3–H4; formed N1–H4; Ea = 78.8 ± 0.6 kcal/mol   ΔE = +20.9 ± 0.6 kcal/mol

C=C1OC(=S)[CH:2]([Cl:3])[NH:1]1 → C=C1OC(=S)[CH:2]=[N:1]1.[ClH:3] (loss of hydrogen chloride): broken N1–H4, C2–Cl3; formed Cl3–H4; Ea = 29.8 ± 0.6 kcal/mol   ΔE = +6.0 ± 0.6 kcal/mol

C=[C:1]1[NH:2]C(Cl)C(=S)[O:3]1 → C=[C:1]=[N:2]C(Cl)C(=S)[OH:3] (rearrangement): broken C1–O3, N2–H4; formed O3–H4; Ea = 55.2 ± 0.6 kcal/mol   ΔE = +20.8 ± 0.6 kcal/mol

S=C1OC(=[CH2:1])[NH:2]C1Cl → S=C1OC([CH3:1])=[N:2]C1Cl ([1,3] hydrogen shift): broken N2–H3; formed C1–H3; Ea = 69.4 ± 0.6 kcal/mol   ΔE = -10.5 ± 0.6 kcal/mol

Cl[CH:3]1C(=[S:4])OC(=[CH2:1])[NH:2]1 → Cl/[CH:3]=C1\OC(=[NH:2])[CH2:1][S:4]1 ([3,3] sigmatropic shift): broken N2–C3; formed C1–S4; Ea = 72.2 ± 2.1 kcal/mol   ΔE = +0.2 ± 0.6 kcal/mol

S=[C:2]1C(Cl)NC(=[CH2:1])[O:3]1 → S=[C:2]1C(Cl)NC(=[O:3])[CH2:1]1 ([1,3] shift of a group): broken C2–O3; formed C1–C2; Ea = 74.6 ± 0.6 kcal/mol   ΔE = -22.4 ± 0.6 kcal/mol

NC1=C(F)C([SH:1])=[N:2]SC1 → NC1=C(F)C(=[S:1])[NH:2]SC1 ([1,3] hydrogen shift): broken S1–H3; formed N2–H3; Ea = 28.7 ± 0.6 kcal/mol   ΔE = -3.6 ± 0.6 kcal/mol

NC1=C(F)C(S)=[N:1]S[CH2:2]1 → NC1=[CH:2]S[NH:1]C(S)=C1F ([1,5] hydrogen shift): broken C2–H3; formed N1–H3; Ea = 52.6 ± 0.6 kcal/mol   ΔE = +10.4 ± 0.6 kcal/mol

NC1=C(F)[C:1](S)=NS[CH2:2]1 → NC1=C(F)[CH:1](S)N=[S+][CH-:2]1 (hydrogen shift): broken C2–H3; formed C1–H3; Ea = 58.2 ± 0.6 kcal/mol   ΔE = +23.6 ± 0.6 kcal/mol

FC1=C([NH2:1])CS[N:2]=C1S → FC1=C(S)[NH:2]SCC1=[NH:1] ([1,5] hydrogen shift): broken N1–H3; formed N2–H3; Ea = 75.8 ± 0.6 kcal/mol   ΔE = +6.3 ± 0.6 kcal/mol

NC1=[C:1](F)C([SH:2])=NSC1 → [NH2+]=C1CSN=C([S-:2])[CH:1]1F (rearrangement): broken S2–H3; formed C1–H3; Ea = 82.8 ± 2.1 kcal/mol   ΔE = +26.3 ± 0.6 kcal/mol

FC1=C([NH2:1])CSN=C1[SH:2] → FC1=C([SH2+:2])[N-]SCC1=[NH:1] ([1,5] hydrogen shift): broken N1–H3; formed S2–H3; Ea = 85.1 ± 0.6 kcal/mol   ΔE = +64.5 ± 0.7 kcal/mol